Loss of formic acid, calculated barrier and reaction energy (electronic energies, gas phase; products apart; closed-shell steps only; machine-learned potential)

(barrier, reaction energy; kcal/mol)
N[C@H](O)O[C@H](O)OC=O>>NC(O)OC=O.O=CO  15.7 ± 0.6  -1.2 ± 0.6
C=CN1OC1O>>C1=NC1.O=CO  29.2 ± 2.0  -17.2 ± 0.4
CCC(N)C(=O)COCO>>C=C(O)C(N)CC.O=CO  60.8 ± 0.7  -2.7 ± 0.7
CO/N=C(\CSS)OC=O>>CON=C=CSS.O=CO  61.1 ± 0.7  31.9 ± 0.7
CC(C)(O)C(C)(C)OCO>>CC(C)C(C)(C)O.O=CO  89.1 ± 2.0  -7.9 ± 0.4